Easiest reactions found, calculated (gas phase, no zero-point energy; reactants and products apart; closed-shell steps only; machine-learned potential)

reaction, reaction energy, barrier (kcal/mol)
CC=C=C=C(OC)OCO -> C/C=C/C#COC.O=CO | -5 ± 1 | 47 ± 1
CC=C=C=C(OC)OCO -> C=O.CC=C=C=C(O)OC | 15 ± 1 | 49 ± 1
CN1C(C)(C)CC1(C)Cl -> C=C(C)CC(C)(Cl)NC | -1 ± 1 | 63 ± 2
CN1C(C)(C)CC1(C)Cl -> C/N=C(/C)Cl.C=C(C)C | 14 ± 1 | 65 ± 2
CN1C(C)(C)CC1(C)Cl -> C/N=C(\C)Cl.C=C(C)C | 20 ± 1 | 69 ± 2
CN1C(C)(C)CC1(C)Cl -> C=C(C)Cl.CN=C(C)C | 20 ± 1 | 70 ± 2
CN1C(C)(C)CC1(C)Cl -> CC1=NC(C)(C)C1.CCl | 18 ± 1 | 78 ± 1
CC1OBN=CO1 -> C=COB/N=C\O | 12 ± 1 | 44 ± 1
CC1OBN=CO1 -> CC1=[O+]C=N[BH2-]O1 | 26 ± 1 | 47 ± 1
CC1OBN=CO1 -> C=NBOC(C)=O | -1 ± 1 | 62 ± 1
CC1OBN=CO1 -> C=COBNC=O | -4 ± 1 | 63 ± 1
CC1OBN=CO1 -> C/C=N\BOC=O | -1 ± 1 | 82 ± 1
CC1OBN=CO1 -> BOC(C)OC#N | 40 ± 1 | 86 ± 1
C#C/C(P)=C/C.CN1C(N)=C1O -> C=C(/C(P)=C/C)C1(O)C(=N)N1C | -76 ± 1 | 23 ± 1
CCC1=C(Cl)CC(O)CO1 -> CC[C@@]12OC[C@@H](C[C@H]1Cl)O2 | -5 ± 1 | 59 ± 1
CCC1=C(Cl)CC(O)CO1 -> CCC1=C=CC(O)CO1.Cl | 60 ± 1 | 89 ± 1
CCC1=C(Cl)CC(O)CO1 -> CC=C=C(Cl)CC(O)CO | 29 ± 1 | 89 ± 1
CCC1=C(Cl)CC(O)CO1 -> C=C(Cl)C(CC)O/C=C/O | 28 ± 1 | 92 ± 1
CCC1=C(Cl)CC(O)CO1 -> CC/C(OCC=O)=C(/C)Cl | 18 ± 1 | 93 ± 1
CCC1=C(Cl)CC(O)CO1 -> CC/C(OC)=C(\Cl)CC=O | 18 ± 1 | 96 ± 1
CC#CC(O)O -> CC#CC=O.O | 8 ± 1 | 46 ± 1
CC#CC(O)O -> CC(O)=C=CO | 0 ± 1 | 63 ± 1
CC#CC(O)O -> C#CC.O=CO | -1 ± 1 | 66 ± 1
CC#CC(O)O -> C=C=C=CO.O | 24 ± 1 | 69 ± 1
CC#CC(O)O -> C=C=C=C(O)O.[H][H] | 41 ± 1 | 82 ± 1
CC#CC(O)O -> CC1=CC(O)O1 | -4 ± 1 | 102 ± 1
NCC1=C(F)CC(N)C1 -> N.NCC1=C(F)C=CC1 | 12 ± 1 | 63 ± 1
NCC1=C(F)CC(N)C1 -> N.NCC1=C(F)CC=C1 | 13 ± 1 | 68 ± 1
NCC1=C(F)CC(N)C1 -> C=C(CN)C(F)CC=N | 13 ± 1 | 73 ± 1
NCC1=C(F)CC(N)C1 -> C/C(F)=C(/CN)CC=N | 9 ± 1 | 96 ± 1
NCC1=C(F)CC(N)C1 -> C/C(CN)=C(/F)CC=N | 11 ± 1 | 97 ± 1
NCC1=C(F)CC(N)C1 -> C=N.NC1CC=C(F)C1 | 24 ± 1 | 105 ± 1
NCC1=C(F)CC(N)C1 -> F.NCC1=C=CC(N)C1 | 72 ± 1 | 110 ± 1
CC(C)(C)/C(N)=C/O -> CC(C)(C)C(=N)CO | -2 ± 1 | 60 ± 1